Retro-[4+2] cycloaddition, calculated barrier and reaction energy (electronic energies, gas phase; products apart; closed-shell steps only)

barrier, reaction energy in kcal/mol
NC1=NOCCC1 | C=C.C=C(N)N=O | 65.8 ± 0.5 | 47.9 ± 0.5
CC1=CSNCC1 | C=C(C)C=S.C=N | 45.6 ± 0.6 | 29.2 ± 0.5
CN1C=C(Cl)OCC1 | C/N=C/C(=O)Cl.C=C | 47.6 ± 0.6 | 12.3 ± 0.6
N#CC1=NOCCS1 | C=C.N#CC(=S)N=O | 60.0 ± 2.1 | 54.6 ± 2.1
C=C1NCC=C(F)O1 | C=C=N.C=CC(=O)F | 35.2 ± 0.6 | 11.5 ± 0.6
C=C=C1OC(F)=C=CS1 | C#CC(=O)F.C=C=C=S | 23.1 ± 0.6 | -8.1 ± 0.7